Retro-[2+2] cycloaddition, calculated reaction energy and barrier (gas phase, no zero-point energy; products apart; closed-shell steps only; from a machine-learned potential)

(reaction energy, barrier; kcal/mol)
CPC1(C)CNN1C | C=C(C)PC.CN=N | 4.8 ± 0.6 | 54.6 ± 2.1
N=NC1OCO1 | C=O.N=NC=O | -0.6 ± 0.4 | 40.4 ± 0.5
COC1=C(C)OC1Cl | CC#COC.O=CCl | 16.9 ± 0.6 | 68.0 ± 0.6
C[C@H](N)[C@@]1(C)C[C@@H](F)C1 | C=C(C)C(C)N.C=CF | 24.1 ± 0.6 | 69.3 ± 2.1
C[C@H]1SO[C@@]1(C)O | CC(=O)O.CC=S | -17.9 ± 0.5 | 42.6 ± 0.6
CNC1=COC1=N | C#CNC.N=C=O | -5.1 ± 0.5 | 49.5 ± 0.6
N[C@H]([SiH3])[C@]1(Cl)CCO1 | C=C.NC([SiH3])C(=O)Cl | 1.0 ± 0.6 | 59.5 ± 0.6
C/C=C(/N=O)C1CCO1 | C/C=C(\C=O)N=O.C=C | 8.2 ± 0.6 | 63.0 ± 0.6
CCC[C@]1(C)[C@@H](C)C[C@@H]1N | C/C=C(\C)CCC.C=CN | 17.2 ± 0.7 | 71.0 ± 2.1
O=C1SSC12CO2 | O=C=S.S=C1CO1 | -3.6 ± 0.5 | 57.3 ± 2.1
CCC1=CC(O)S1 | C#CCC.OC=S | 26.7 ± 0.5 | 68.2 ± 0.5
CC1(Br)CC(=O)N1 | C=C=O.CC(=N)Br | 30.0 ± 0.5 | 55.5 ± 0.5